Calculated reactions, lowest barriers found (gas phase, electronic energies; products apart; ±0.6 kcal/mol)

From C=C(/C=C/O)N1COC1
1. OC1C=C(N2COC2)C1; barrier 36 kcal/mol; ΔE = 9 kcal/mol
2. C=NC(=C)/C=C/O.C=O; barrier 44 kcal/mol; ΔE = 4 kcal/mol